Easiest reactions found, calculated (electronic energies, gas phase; products apart; closed-shell steps only; machine-learned potential)

CC1=CCONC1F

| product | reaction energy (kcal/mol) | barrier (kcal/mol) | kind |
|---|---|---|---|
| CC1=CCON=C1.F | +6 ± 1 | 43 ± 1 | loss of hydrogen fluoride |
| C=C/C(C)=C/F.N=O | +43 ± 1 | 58 ± 1 | retro-[4+2] cycloaddition |
| C/C(=C/C=O)C(N)F | -34 ± 1 | 67 ± 1 |  |
| CC1=CNOC=C1.F | +16 ± 1 | 70 ± 1 | loss of hydrogen fluoride |


CC(C)N[C@@H](C)[C@@H](C)N

| product | reaction energy (kcal/mol) | barrier (kcal/mol) | kind |
|---|---|---|---|
| C=CC.C[C@H](N)[C@@H](C)N | +19 ± 1 | 73 ± 1 | loss of propene |


N=C=CC/N=C/N

| product | reaction energy (kcal/mol) | barrier (kcal/mol) | kind |
|---|---|---|---|
| N#CC1CN1CN | 0 ± 1 | 50 ± 1 |  |
| N=C1[C@@H]2CN1[C@@H]2N | +35 ± 1 | 50 ± 1 |  |
| C=CC=N.N#CN | +2 ± 1 | 55 ± 1 |  |
| N=C/C=C/N=C/N | -15 ± 1 | 59 ± 1 | [1,3] hydrogen shift |
| N#CCC/N=C/N | -29 ± 1 | 65 ± 1 |  |
| N=CC1CN1C=N | +10 ± 1 | 69 ± 1 |  |


C=C1COCC1=N

| product | reaction energy (kcal/mol) | barrier (kcal/mol) | kind |
|---|---|---|---|
| C1NC2=C1COC2 | +37 ± 1 | 65 ± 1 | ring closure (ring of 4) |
| C=C1COC=C1N | -2 ± 1 | 76 ± 1 |  |
| C=C(C#N)COC | 0 ± 1 | 97 ± 1 |  |
| C=CCOCC#N | +5 ± 1 | 99 ± 1 |  |


COCC1(C)CCNN1

| product | reaction energy (kcal/mol) | barrier (kcal/mol) | kind |
|---|---|---|---|
| CO[CH-]C1(C)CCN[NH2+]1 | +66 ± 1 | 73 ± 1 | [1,3] hydrogen shift |
| C=C(CCNN)COC | +19 ± 1 | 74 ± 1 |  |
| COCC1(C)[CH-]C[NH2+]N1 | +77 ± 1 | 82 ± 1 | hydrogen shift |
| C=NNC(C)(C)COC | +7 ± 1 | 87 ± 2 |  |
| C.CC1(CO)C=CNN1 | +6 ± 1 | 102 ± 1 | loss of methane |


C#C[C@@H](C)[C@H](NO)C(C)C

| product | reaction energy (kcal/mol) | barrier (kcal/mol) | kind |
|---|---|---|---|
| C=C=CC.CC(C)/C=N\O | +8 ± 1 | 53 ± 1 |  |
| C#CC(C)C(=N)C(C)C.O | -29 ± 1 | 61 ± 1 | loss of water |